Addition: 6 computed examples (gas phase, no zero-point energy; relative to separate molecules; closed-shell steps only)

barrier, reaction energy in kcal/mol
C=C(Br)CCS.N/C(=C\F)CS | CC(Br)(CCS)SC/C(N)=C/F | 49 ± 2 | -22 ± 1
C=N/N=C/C.O=c1oosc1=O | C=CN(N=C)C1(O)SOOC1=O | 29 ± 1 | -3 ± 1
CC/C=C\Cl.CSCC(C)O | CC[C@@H](CCl)[C@@](C)(O)CSC | 94 ± 1 | -23 ± 1
CCP(O)CS.Cc1cnc[nH]1 | CCP(O)CSC1(C)C=NCN1 | 36 ± 1 | +6 ± 1
C=C[SiH2]N.CN[SiH2]C#N | C=C[SiH](N)C(=N)[SiH2]NC | 64 ± 1 | 0 ± 1
C=C[SiH2]N.CN[SiH2]C#N | C=C([SiH2]N)C(=N)[SiH2]NC | 68 ± 1 | +2 ± 1